Calculated relative energies of isomers, eV (gas phase, no zero-point energy; best shapes found)

CC(C=O)CO < C/C(=C/O)CO < C=C(CO)CO < CC1(CO)CO1
0.00, 0.30 ± 0.01, 0.58 ± 0.01, 0.81 ± 0.01

---

C[C@@H]1[C@@H](N)CC[C@H]1C#N < C=C1C(=N)N[C@@H](C)[C@H]1C < C=C(C#N)[C@H](C)[C@H](C)N
0.00, 0.30 ± 0.03, 0.64 ± 0.03